Lowest calculated barriers found (gas phase, no zero-point energy; relative to separate molecules; products apart, ions in contact; closed-shell steps only)

**C/C=C(\O)SCOO**
1. C/C=C(\O)SO.C=O; barrier 192 ± 9 kJ/mol, ΔE = -126 ± 2 kJ/mol  (loss of formaldehyde)
2. C=O.CC(O)C(O)=S; barrier 210 ± 9 kJ/mol, ΔE = -225 ± 2 kJ/mol  (loss of formaldehyde)
3. CC=C=O.OOCS; barrier 217 ± 2 kJ/mol, ΔE = 75 ± 2 kJ/mol
4. C/C=C(\O)SC=O.O; barrier 280 ± 2 kJ/mol, ΔE = -257 ± 2 kJ/mol  (loss of water)

**CSC([O-])S(C)=O**
1. CSC=O.CS[O-]; barrier 33 ± 2 kJ/mol, ΔE = 24 ± 2 kJ/mol  (dissociation)
2. CC=O.CSS[O-]; barrier 146 ± 2 kJ/mol, ΔE = -32 ± 2 kJ/mol  (loss of acetaldehyde)
3. CSC=O.[CH2-]SO; barrier 198 ± 2 kJ/mol, ΔE = 91 ± 2 kJ/mol
4. COC(SC)S[O-]; barrier 254 ± 2 kJ/mol, ΔE = 67 ± 2 kJ/mol  ([1,3] shift of a group)

**C=C(Cl)CC=O.CC#CC(C)=O**
1. CC1=C=C(C)OC(Cl)(CC=O)C1; barrier 125 ± 4 kJ/mol, ΔE = -23 ± 4 kJ/mol  ([4+2] cycloaddition)
2. CC1=C=C(C)C(Cl)(CC=O)CO1; barrier 183 ± 4 kJ/mol, ΔE = -3 ± 4 kJ/mol  ([4+2] cycloaddition)

**BN1[C@H]2C[C@H]2[C@@]1(C)C#CC**
1. B/N=C\C/C=C(/C)C#CC; barrier 204 ± 9 kJ/mol, ΔE = -72 ± 3 kJ/mol
2. BN(C(C)=C=CC)C1C=C1; barrier 284 ± 3 kJ/mol, ΔE = 81 ± 3 kJ/mol
3. CC1C2C3C2[N+]24[BH2-]C12C34C; barrier 373 ± 3 kJ/mol, ΔE = 34 ± 3 kJ/mol
4. BNC(C)(C#CC)C1C=C1; barrier 382 ± 3 kJ/mol, ΔE = 73 ± 3 kJ/mol